Isomers by computed energy, kcal/mol (gas phase, electronic energies; best shapes found; ±0.6 kcal/mol)

| isomer | energy |
|---|---|
| CCC1(N)BOCC1=S | 0.0 |
| CCC1(N)BOC=C1S | 4.1 |
| CC[C@@]12BOC[C@]1(S)N2 | 10.1 |
| BOCC(=S)/C(N)=C/C | 15.9 |
| CCC(=N)BOCC=S | 17.9 |